Isomers, calculated energies in kJ/mol (electronic energies, gas phase; best shapes found; from a machine-learned potential)

CB(C)OC(C)B(O)O  0
CB(C)OCCB(O)O  17 ± 3
C[BH-](C)[O+]1CC1B(O)O  276 ± 3

---

B1CCO1  0
BOC=C  29 ± 1
[BH2-]1CC=[O+]1  129 ± 1
B=[O+][CH-]C  301 ± 8